Computed activation energies (electronic energies, gas phase; from a machine-learned potential)

Reactant: C=C(C(=O)OCC)C(C)OC
Product: C/C=C(\C)C(=O)OCC.C=O
Barrier: 197 ± 2 kJ/mol

Reactant: C=C(C(=O)OCC)C(C)OC
Product: C=C.C=C(C(=O)O)C(C)OC
Barrier: 233 ± 2 kJ/mol

Reactant: C=C(C(=O)OCC)C(C)OC
Product: C=C(CC)C(=O)OCC.C=O
Barrier: 322 ± 9 kJ/mol

Reactant: C=C(C(=O)OCC)C(C)OC
Product: C=C=C(C)OC.CCO[C]O
Barrier: 442 ± 2 kJ/mol